Calculated reaction energies (electronic energies, gas phase; relative to the pair in contact; products in contact; from a machine-learned potential)

Start: C=C[O-].CC(=O)OC(C)=O
1. CC(=O)CC=O.CC(=O)[O-]; ΔE = -22.1 ± 0.4 kcal/mol  (substitution at carbon)

* * *

Start: CCC(=O)OC(C)=O.C[S-]
1. C=C([O-])OC(=O)CC.CS; ΔE = +6.5 ± 0.7 kcal/mol  (hydrogen transfer between molecules)

* * *

Start: NC(=O)CF.[Cl-]
1. F.N=C([O-])CCl; ΔE = +13.8 ± 0.4 kcal/mol

* * *

Start: CC#[O+].CC(=O)OC(=O)CC(F)(F)F
1. CC(=O)OC(C)=O.[O+]#CCC(F)(F)F; ΔE = +9.6 ± 1.0 kcal/mol
2. C=C=O.CC(=[OH+])OC(=O)CC(F)(F)F; ΔE = +22.6 ± 1.0 kcal/mol  (hydrogen shift, carried by another molecule)